Isomers by computed energy, kcal/mol (gas phase, no zero-point energy; best shapes found; ±0.6 kcal/mol)

C=C(OC)C(O)(F)C=O  0.0
CO/C(C)=C(\F)OC=O  1.6
COC1=C(F)OC(O)C1  5.2
COC1=C(F)C(O)OC1  7.5
CO/C(CO)=C(\F)C=O  10.6
C=C(OC)[C@@]1(F)O[C@H]1O  15.0